Computed activation energies (gas phase, no zero-point energy; machine-learned potential, ±0.7 kcal/mol)

**CCC/C(=N/O)[Si](C)(O)Br**
- CCCC#N.C[Si](O)(O)Br: activation energy 28.6 kcal/mol
- CCC/C(=[NH+]/[O-])[Si](C)(O)Br: activation energy 57.2 kcal/mol  ([1,2] hydrogen shift)
- CCC[C@H](N=O)[Si@@](C)(O)Br: activation energy 67.7 kcal/mol  ([1,3] hydrogen shift)
- CCC[C@H](N=O)[Si@](C)(O)Br: activation energy 67.9 kcal/mol  ([1,3] hydrogen shift)
- CCC/C=N/[OH+][Si](C)([O-])Br: activation energy 71.8 kcal/mol